Isomers, calculated energies in kJ/mol (electronic energies, gas phase; best shapes found; ±3 kJ/mol)

COC(=O)C#CCCF  0
COC(=O)/C=C1\CC1F  19
COC(O)=C=C=CCF  125